Calculated reaction energies (gas phase, electronic energies; relative to separate molecules; machine-learned potential, ±0.7 kcal/mol)

C=C[CH:3]=[CH2:4].CN(C)C([CH3:1])=[NH:2] → C=C[CH:3]([NH:2]C(N(C)C)=[CH2:1])[CH3:4] (addition): broken C1-H5; formed N2-C3, H5-C4; energy change -6.2 kcal/mol

C=C[CH:4]=[CH2:3].CN(C)C([CH3:1])=[NH:2] → C=C[CH2:4][CH2:3][NH:2]C(N(C)C)=[CH2:1] (addition): broken C1-H5; formed N2-C3, H5-C4; energy change -4.6 kcal/mol

C(C=[CH2:3])=[CH2:2].CC(=N)N(C)[CH3:1] → CC(=N)N(C)[CH2:1][CH2:2]/C=C\[CH3:3] (addition): broken C1-H4; formed C1-C2, H4-C3; energy change -22.6 kcal/mol

C=[CH:3]C=[CH2:4].CN(C)[C:1](C)=[NH:2] → C=[C:3]=C[CH2:4][C:1](C)(N(C)C)[NH2:2] (addition): broken C3-H5; formed C1-C4, N2-H5; energy change 6.1 kcal/mol

C=CC=[CH2:3].CN(C)[C:1](C)=[NH:2] → C=C/C=[CH:3]\[C:1](C)(N(C)C)[NH2:2] (addition): broken C3-H4; formed C1-C3, N2-H4; energy change -5.2 kcal/mol

C=C[CH:3]=[CH2:4].CC(=N)[N:1](C)[CH3:2] → C=C[CH:3]([CH3:2])[CH2:4][N:1](C)C(C)=N (two become one): broken N1-C2; formed N1-C4, C2-C3; energy change -21.7 kcal/mol